Computed reactions and their energies (gas phase, no zero-point energy; reactants and products apart; closed-shell steps only; machine-learned potential, ±0.6 kcal/mol)

reaction, reaction energy (kcal/mol)
C=C1NSC(N)(NC)O1>>C=C([O-])NSC(=[NH2+])NC  14.1
C=C1NSC(N)(NC)O1>>C=C(O)NSC(=N)NC  -4.4
C=C1NSC(N)(NC)O1>>C/N=C(/N)SNC(C)=O  -25.9
C=C1NSC(N)(NC)O1>>C=C(NS)O/C(N)=N\C  4.8
ON=C=C=C1CP1>>ON=C=C1C2CP12  -11.3
ON=C=C=C1CP1>>O=NC=C=C1CP1  -0.7
C[C@@H]1N(C)C[C@]1(C)C[SiH3]>>C=CC(C)(C[SiH3])CNC  -0.6
C[C@@H]1N(C)C[C@]1(C)C[SiH3]>>C=NCC(C)(CC)C[SiH3]  -6.2
C[C@@H]1N(C)C[C@]1(C)C[SiH3]>>C/C=N/C.C=C(C)C[SiH3]  11.1
C[C@@H]1N(C)C[C@]1(C)C[SiH3]>>C/C=N\C.C=C(C)C[SiH3]  14.7
C[C@@H]1N(C)C[C@]1(C)C[SiH3]>>C=NC(C)C(C)(C)C[SiH3]  -7.9
C[C@@H]1N(C)C[C@]1(C)C[SiH3]>>C=C(C[SiH3])CN(C)CC  2.5
C=C/C(CCC(=C)C)=N\S>>C=C1CCC/C(=N\S)CC1  -17.2
C=C/C(CCC(=C)C)=N\S>>CC12CCC=C(CC1)N2S  7.8
C=C/C(CCC(=C)C)=N\S>>C=C/C(CCC(=C)C)=[NH+]\[S-]  2.8
C=C=C(O)CCl.NC1=CN1S>>N/C(=N\S)C1C/C1=C(/O)CCl  -89.5
CC1(C)CC(O)[SiH2]C1=O>>CC(C)(CC=O)C(O)=[SiH2]  33.3
CC1(C)CC(O)[SiH2]C1=O>>CC1(C)CC[SiH](O)C1=O  -47.2
CC1(C)CC(O)[SiH2]C1=O>>C=C(C)CC(O)[SiH2]C=O  21.2
CC1(C)CC(O)[SiH2]C1=O>>CC(C)(C=O)CC1O[SiH2]1  3.5
CC1(C)CC(O)[SiH2]C1=O>>CC(C)=CC(O)[SiH2]C=O  18.8
CC1(C)CC(O)[SiH2]C1=O>>CC(C)(C)C(=O)[SiH2]C=O  9.2
[BH3-][S+]=C=NCC(C)(C)C>>BS/C=N/CC(C)(C)C  -20.9
[BH3-][S+]=C=NCC(C)(C)C>>C=C(C)C.[BH3-]/[S+]=C/N=C  41.9
[BH3-][S+]=C=NCC(C)(C)C>>[BH3-][SH+]C1=NCC(C)(C)C1  -2.9
O/C=C\S/N=C(\S)CF>>O=CCSNC(=S)CF  -11.1
O/C=C\S/N=C(\S)CF>>N#CCF.OC(S)C=S  9.9
CC1=C(C)C(=O)SC(C)(O)C1>>CC(=O)C/C(C)=C(/C)C(O)=S  12.3
CC1=C(C)C(=O)SC(C)(O)C1>>CC(=O)C/C(C)=C(/C)C(=O)S  9.3
CC1=C(C)C(=O)SC(C)(O)C1>>CC1=C(C)C(=S)OC(C)(O)C1  5.5
CC1=C(C)C(=O)SC(C)(O)C1>>C/C(O)=C/C(C)=C(/C)C(=O)S  18.1
CC1=C(C)C(=O)SC(C)(O)C1>>CC(=C=O)/C(C)=C\C(C)(O)S  36.0
CC1=C(C)C(=O)SC(C)(O)C1>>C[C@@H]1C[C@@]2(C)O[C@]1(C)C(=O)S2  -7.5
CC1=C(C)C(=O)SC(C)(O)C1>>C.CC1=C(C)C(=O)SC(=O)C1  7.4
C=N/C=C1/CO1.C[C@@H]1O[Si@@H]1Br>>C/N=C\[C@]1([Si@]2(Br)O[C@H]2C)CO1  -36.6
CC1(C)OC2=C[C@@]1(C)S[C@@H]2F>>CC1=C[C@@]2(OC1(C)C)S[C@@H]2F  -53.8
CC1(C)OC2=C[C@@]1(C)S[C@@H]2F>>CC1(C)[C@H]2C(=O)[C@@H](F)S[C@]21C  -57.4
COc1ccc(CC(O)(S)OC)cc1>>CO.COc1ccc(CC(=O)S)cc1  4.9
COc1ccc(CC(O)(S)OC)cc1>>COC(O)=S.COc1ccc(C)cc1  1.6